Computed reactions and barriers (electronic energies, gas phase; products apart)

CB(C)C[C:1](C)([OH:2])[CH2:3]C#[C:4]N → CB(C)C[C:1](C)=[O:2].N[CH:4]=C=[CH2:3] (fragmentation): broken C1-C3, O2-H5; formed C4-H5; barrier 2.07 ± 0.03 eV, energy change 0.41 ± 0.03 eV

CC(CC#CN)([CH2:2][B:1](C)C)[OH:3] → CC(CC#CN)([CH3:2])[O:3][B:1](C)C (rearrangement): broken B1-C2, O3-H4; formed B1-O3, C2-H4; barrier 2.80 ± 0.03 eV, energy change -1.35 ± 0.03 eV

CB(C)[CH2:1]C(C)(O)C[C:2]#[C:3]N → CB(C)[C@@H:1]1[C@](C)(O)C[CH:2]=[C:3]1N (rearrangement): broken C1-H4; formed C1-C3, C2-H4; barrier 3.03 ± 0.09 eV, energy change -1.53 ± 0.03 eV

CB(C)CC(C)(C[C:2]#[C:3]N)[OH:1] → CB(C)CC1(C)C/[C:2](=[CH:3]\N)[O:1]1 (rearrangement): broken O1-H4; formed O1-C2, C3-H4; barrier 3.26 ± 0.03 eV, energy change -0.31 ± 0.03 eV

CB(C)[CH2:1][C:2](C)(CC#CN)[OH:3] → CB(C)[CH3:1].C[C:2](CC#CN)=[O:3] (fragmentation): broken C1-C2, O3-H4; formed C1-H4; barrier 3.55 ± 0.03 eV, energy change 0.45 ± 0.03 eV

C[N:2](C#[CH:1])[O:3][CH2:4]C#CBr → BrC#C[CH:4]=[O:3].C[N:2]=C=[CH2:1] (fragmentation): broken N2-O3, C4-H5; formed C1-H5; barrier 1.12 ± 0.03 eV, energy change -1.81 ± 0.03 eV